Loss of hydrogen: 6 computed examples (electronic energies, gas phase; products apart, ions in contact; closed-shell steps only; machine-learned potential)

(barrier, reaction energy; eV)
CC1(C)CC(S)C1 | CC1(C)CC(=S)C1.[H][H] | 3.59 ± 0.02 | 1.34 ± 0.02
N[SiH](N)C(F)Cl | N=[Si](N)C(F)Cl.[H][H] | 3.24 ± 0.02 | 2.37 ± 0.02
COC/C(O)=[O+]/C | C/[O+]=C1/COCO1.[H][H] | 2.39 ± 0.01 | 1.32 ± 0.01
C=C1C2[NH+]([BH2-]C(C)(C)F)C12O | C=C1C(=O)C1NBC(C)(C)F.[H][H] | 1.00 ± 0.03 | -0.76 ± 0.03
CCO[C@@]12OCNN1[C@@H](Cl)O2 | CCOC1(O[C]Cl)N=NCO1.[H][H] | 4.32 ± 0.03 | 3.00 ± 0.03
O[C@@H]1CC[C@@H](O)C1S | O=C1CC[C@@H](O)[C@H]1S.[H][H] | 3.95 ± 0.03 | 0.85 ± 0.02